Calculated reactions (gas phase, no zero-point energy; relative to separate molecules; closed-shell steps only)

# C=C/C=C/OC.CC(=O)NCO

| product | barrier (kcal/mol) | kind |
|---|---|---|
| CO[C@H]1C=CC[C@@](C)(NCO)O1 | 35 ± 1 | [4+2] cycloaddition |
| CO[C@H]1C=CCO[C@]1(C)NCO | 45 ± 1 | [4+2] cycloaddition |
| C=CCC(OC)OCNC(C)=O | 48 ± 1 | addition |
| CO/C=C/CCCC(=O)NCO | 83 ± 1 | addition |

* * *

# CBC(C)/C=C(\C)NC

| product | barrier (kcal/mol) | kind |
|---|---|---|
| C/[NH+]=C(C)/C=C/[BH-](C)C | 26 ± 1 | [1,2] shift of a group |
| CBC(C)/[C-]=C(\C)[NH2+]C | 72 ± 1 | [1,3] hydrogen shift |

* * *

# C/C=C/C(C)=C\NC=O

| product | barrier (kcal/mol) | kind |
|---|---|---|
| CC/C=C(C)\C=N\C=O | 40 ± 1 | [1,5] hydrogen shift |
| CC/C=C(C)\C=N/C=O | 50 ± 1 | [1,5] hydrogen shift |
| CC1=CN=COC(C)C1 | 67 ± 1 |  |
| C/C=C/C1(C)C=NCO1 | 90 ± 1 |  |

* * *

# CNC[SiH2]SCC(C)OC

| product | barrier (kcal/mol) | kind |
|---|---|---|
| C.CNC[Si@H]1O[C@H](C)CS1 | 66 ± 1 | loss of methane |
| C/C=C/S[SiH2]CNC.CO | 69 ± 1 | loss of methanol |

* * *

# C=[N+](C)[O-].NC(=O)CCF

| product | barrier (kcal/mol) | kind |
|---|---|---|
| CN(O)CNC(=O)CCF | 20 ± 1 | addition |
| C[NH+]([O-])COC(=N)CCF | 42 ± 1 | addition |
| C=NC.NC1(CCF)OO1 | 60 ± 1 |  |

* * *

# OC1=COCCC1(F)CBr

| product | barrier (kcal/mol) | kind |
|---|---|---|
| F.OC1=COCC=C1CBr | 56 ± 1 | loss of hydrogen fluoride |
| C=C.O=C/C(O)=C(\F)CBr | 60 ± 1 | retro-[4+2] cycloaddition |
| O=C1COCCC1(F)CBr | 66 ± 1 | [1,3] hydrogen shift |
| O=C[C@]1(O)CC[C@]1(F)CBr | 69 ± 2 | [1,3] shift of a group |
| C=C[C@](F)(CBr)[C@H](O)C=O | 71 ± 1 |  |
| C=C[C@](F)(CBr)[C@@H](O)C=O | 78 ± 1 |  |
| C=COC/C(O)=C(\F)CBr | 98 ± 1 |  |
| O=C=COCCC(F)CBr | 106 ± 1 |  |